Computed reactions and barriers (gas phase, no zero-point energy; products apart)

reactant: CC(/C(C)=[C:2](\CF)C(C)N)=[CH2:1]
product: CC1=C(C)[C@@:2](CF)([C@H](C)N)[CH2:1]1
bonds: formed C1-C2
barrier: 162 ± 3 kJ/mol
reaction energy: 0 ± 3 kJ/mol

reactant: CC(/C(C)=C(/C(C)N)[CH2:2]F)=[CH2:1]
product: CC(=C(C)[CH3:1])/C(C(C)N)=[CH:2]/F
bonds: broken C2-H3; formed C1-H3
barrier: 162 ± 3 kJ/mol
reaction energy: -9 ± 3 kJ/mol

reactant: CC(N)/C(=[C:3](\C)[C:2](C)=[CH2:1])[CH2:4]F
product: C[C@H](N)/C([C@@:3]1(C)[CH2:1][C@@H:2]1C)=[CH:4]\F
bonds: broken C4-H5; formed C1-C3, C2-H5
barrier: 277 ± 9 kJ/mol
reaction energy: 27 ± 3 kJ/mol

reactant: C=C(C)/C(C)=[C:1](\CF)[CH:2](C)[NH2:3]
product: C=C(C)/C(C)=[CH:1]\CF.C[CH:2]=[NH:3]
bonds: broken C1-C2, N3-H4; formed C1-H4
barrier: 411 ± 3 kJ/mol
reaction energy: 70 ± 3 kJ/mol

reactant: C=CCNC(=O)CC(N=[N+]=[N-:2])=[O:1]
product: C=CCNC(=O)Cc1nn[n:2][o:1]1
bonds: formed O1-N2
barrier: 88 ± 4 kJ/mol
reaction energy: 57 ± 4 kJ/mol

reactant: C=CCNC(=O)[CH2:1][C:2](=O)[N:3]=[N+:4]=[N-]
product: C=CCNC(=O)[CH2:1][N:3]=[C:2]=O.N#[N:4]
bonds: broken C1-C2, N3-N4; formed C1-N3
barrier: 126 ± 4 kJ/mol
reaction energy: -221 ± 4 kJ/mol

reactant: C=CCNC(=O)[CH2:1][C:2](=O)[N:3]=[N+]=[N-:4]
product: C=CCNC(=O)[CH:1]=[C:2]=O.[N+](=[N-:3])=[NH:4]
bonds: broken C1-H5, C2-N3; formed N4-H5
barrier: 240 ± 4 kJ/mol
reaction energy: 131 ± 4 kJ/mol

reactant: CC(C(Br)=[C:2]=N)=[CH2:1]
product: CC1=C(Br)[C:2](=N)[CH2:1]1
bonds: formed C1-C2
barrier: 118 ± 2 kJ/mol
reaction energy: -28 ± 2 kJ/mol

reactant: C=C(C)[C:1](Br)=[C:2]=[NH:3]
product: C=C(C)[C:1]1(Br)[CH:2]=[N:3]1
bonds: broken N3-H4; formed C1-N3, C2-H4
barrier: 258 ± 2 kJ/mol
reaction energy: 66 ± 2 kJ/mol

reactant: C=[C:1]([CH3:2])[C:3](Br)=C=[NH:4]
product: Br[C:3]#C[NH2:4].C=[C:1]=[CH2:2]
bonds: broken C1-C3, C2-H5; formed N4-H5
barrier: 344 ± 2 kJ/mol
reaction energy: 246 ± 2 kJ/mol

reactant: C[C:2](=[CH2:1])[C:3](Br)=C=[NH:4]
product: Br[C:3]#C[NH2:4].C[C:2]#[CH:1]
bonds: broken C1-H5, C2-C3; formed N4-H5
barrier: 350 ± 2 kJ/mol
reaction energy: 240 ± 2 kJ/mol